Ring opening: 6 computed examples (electronic energies, gas phase; ±0.6 kcal/mol)

(reaction energy; kcal/mol)
- C=C(C)CB1C(C)CN1N → C=C(C)C/[B-](=C/C)[N+](=C)N: 32.0
- C[C@@H]1SC2=NC[C@]21Cl → C=NC1=C(Cl)C(C)S1: -30.6
- CC1=CC(O)N1C → C/N=C(C)/C=C\O: -25.0
- C[C@@H]1N=N[C@@]12CCN2C → C/C=N\N=C1/CCN1C: -20.2
- CC1=CCN1C1=CC1 → C=C/C(C)=N\C1=CC1: -15.8
- CCN1N=C(C)C1Br → CC/N=N/C(C)=C\Br: -4.3